Isomers, calculated energies in kJ/mol (electronic energies, gas phase; best shapes found; ±3 kJ/mol)

O=C=NC(Cl)CC(=O)F  0
O=C=N[C@]1(F)C[C@@H](Cl)O1  92
N#COC(O)(F)/C=C/Cl  170
N#CO[C@]1(F)C[C@@H](Cl)O1  194

---

CC1(C)CCCN=CN1  0
C=N/C=N/C(C)(C)CC  77
[CH]/N=C\NC(C)(C)CC  225